Partners for N#CCc1ccc(Cl)cc1: lowest computed barriers found (gas phase, electronic energies; relative to separate molecules; closed-shell steps only; ±0.9 kcal/mol)

| partner | products | barrier (kcal/mol) | reaction energy (kcal/mol) |
|---|---|---|---|
| formonitrile oxide | Clc1ccc(Cc2ncno2)cc1 | 14.3 | -53.8 |
| phosphaethene | N#CCC1=C[C@@H]2PC[C@H]1C=C2Cl | 17.4 | -9.7 |
| acetic acid | CC(=O)OC(=N)Cc1ccc(Cl)cc1 | 21.5 | -2.3 |
| methyl azide | CN1N=N[C@@H]2C=C(Cl)C=C[C@@]21CC#N | 33.2 | 6.0 |
| cyclopentadiene | N=C(Cc1ccc(Cl)cc1)C1C=CC=C1 | 34.2 | -7.4 |
| methyl vinyl ether | CO[C@@H]1C[C@H]2C=C(Cl)[C@@H]1C=C2CC#N | 36.5 | 1.2 |
| borane | BC1C=C(CC#N)CC=C1Cl | 37.7 | -2.4 |
| hydrogen fluoride | N=C(F)Cc1ccc(Cl)cc1 | 47.0 | -4.3 |
| hydroxylamine | N=C(Cc1ccc(Cl)cc1)ON | 51.2 | -12.5 |